Substituent effects on [R]C=CCCl with chloride (loss of hydrogen chloride), computed (electronic energies, gas phase; relative to the pair in contact; products in contact; lowest routes found; machine-learned potential, ±0.5 kcal/mol)

R = ethyl: CC/C=C/CCl.[Cl-] → C=C=CCC.Cl.[Cl-]

barrier, reaction energy (kcal/mol)
- fluoromethyl  34.2  8.9
- oxiranyl  37.8  13.3
- ethyl  38.2  14.6
- 4-chlorophenyl  39.7  26.5
- methylthio  42.5  28.2